Computed reactions, easiest found (electronic energies, gas phase; reactants and products apart; closed-shell steps only; ±3 kJ/mol)

reaction, barrier, reaction energy (kJ/mol)
CCP(C)/C=C/OC -> C=C.COC/C=P\C | 243 | +154
CCP(C)/C=C/OC -> C=C.COC/C=P/C | 251 | +148
CCP(C)/C=C/OC -> COC1CCP(C)C1 | 403 | -63
CC1=C(CCl)C1.NN1C=NOC1 -> C=C1C[C@@]1(CCl)[C@H]1NOCN1N | 153 | -91
CC1=C(CCl)C1.NN1C=NOC1 -> C[C@@H]1C[C@@]1(CCl)NN1C=NOC1 | 168 | -186
CC1=C(CCl)C1.NN1C=NOC1 -> CC1(N2CN(N)CO2)C=C1CCl | 168 | -15
C=C(C#CC#N)C(=O)Cl -> C#CC#CC#N.Cl.[C-]#[O+] | 319 | +161
C=C(C#CC#N)C(=O)Cl -> C=C(Cl)C#CC#N.[C-]#[O+] | 331 | +48
C=C(C#CC#N)C(=O)Cl -> N=C=C=C1C=C1C(=O)Cl | 444 | +243
C=C(C#CC#N)C(=O)Cl -> N#C/C=C1C=C/1C(=O)Cl | 462 | +90